Calculated relative energies of isomers, kJ/mol (electronic energies, gas phase; best shapes found; from a machine-learned potential, ±2 kJ/mol)

isomer,energy
CC1=NCCNC1,0
CC12CN1CCN2,69
C=NCC(C)N=C,83
C=NC/C(C)=N\C,84
CC1=N[CH-]C[NH2+]C1,237

---

isomer,energy
CN(C)C(=S)NO,0
CN(C)C(=S)ON,4
CN(C)C1(S)NO1,113
C[NH+](C)C1([S-])NO1,142

---

isomer,energy
C=CCC(C)(O)C(=O)F,0
C=C1C[C@](C)(O)[C@H](F)O1,19
C=C(C)OC(F)C(C)=O,70

---

isomer,energy
CC(C)C1CS1,0
C[C@H]1CS[C@H]1C,7
CC(C)=CCS,12
C=C(S)C(C)C,13
CC(C)CC=S,13
CC(C)/C=C\S,16
CC(C)/C=C/S,17

---

isomer,energy
C[C@H]1C(=O)N=C[C@]1(N)F,0
C[C@H]1C(=O)N=C[C@@]1(N)F,1
CC(=C=O)C(N)(F)C=N,99
CC1=C(O)NC1(F)C=N,171

---

isomer,energy
COC1=NCOC(OC)C1,0
CO[C@]12CO[C@H](C1)OCN2,7
COC1=CC(OC)OCN1,56
CO/C=C/C(=N\CO)OC,69
CO/C=C\C(=N/CO)OC,87